COC(=O)/C=C/CC(C)=O with 10 partners: lowest calculated barriers found (gas phase, electronic energies; relative to separate molecules)

barrier and reaction energy in kcal/mol
ozone → COC(=O)[C@@H]1OOO[C@H]1CC(C)=O   3.6 ± 0.5   -52.2 ± 0.6
acetic acid → COC(=O)/C=C/CC(C)(O)OC(C)=O   7.8 ± 0.6   -10.6 ± 0.6
hydrogen bromide → COC(O)(Br)/C=C/CC(C)=O   15.2 ± 0.8   7.2 ± 0.8
phosphaethene → COC(=O)C(/C=C\C(C)=O)PC   16.1 ± 0.8   -31.1 ± 0.8
hydroxyborane → CO/C(=C/CCC(C)=O)OBO   17.2 ± 0.9   -35.0 ± 0.8
hydrazoic acid → COC(=O)CC(CC(C)=O)N=[N+]=[N-]   27.2 ± 0.9   -18.0 ± 0.9
water → CO/C(O)=C/C(O)CC(C)=O   31.1 ± 0.5   9.7 ± 0.4
silane → CO/C(=C/CCC(C)=O)O[SiH3]   36.6 ± 0.8   -27.1 ± 0.8
methanol → COC(=O)CC(CC(C)=O)OC   38.4 ± 0.5   -17.4 ± 0.5
phosphine → COC(=O)CC(P)CC(C)=O   39.4 ± 0.8   -22.9 ± 0.8